Computed barriers for different R in [R]C(C)=O with hydroxyborane (addition) (gas phase, no zero-point energy; relative to separate molecules; lowest routes found; ±0.4 kcal/mol)

R = bromo: BO.CC(=O)Br → CC(Br)OBO

| R | barrier (kcal/mol) | reaction energy (kcal/mol) |
|---|---|---|
| silyl | 13.0 | -54.0 |
| 2-thienyl | 13.3 | -46.1 |
| 2-oxopropyl | 11.4 | -50.4 |
| bromo | 19.6 | -45.3 |
| H | 12.0 | -53.7 |
| methoxy | 13.9 | -36.0 |
| chloro | 17.6 | -44.4 |
| mercapto | 17.8 | -44.0 |